Calculated barriers (gas phase, no zero-point energy; relative to separate molecules)

COC(=O)C[CH:1]=[C:2]=O.[O+](=[O:3])[O-:4] → COC(=O)C[CH:1]1[C:2](=O)[O:3]O[O:4]1 ([3+2] cycloaddition): formed C1–O4, C2–O3; barrier 6.6 ± 0.4 kcal/mol

N#CC[CH:1]=[C:2]=O.[O+](=[O:3])[O-:4] → N#CC[CH:1]1[C:2](=O)[O:4]O[O:3]1 ([3+2] cycloaddition): formed C1–O3, C2–O4; barrier 7.4 ± 0.6 kcal/mol

O=C=CC[C:1]#[N:2].[O+](=[O:3])[O-:4] → O=C=CC[C:1]1=[N:2][O:3]O[O:4]1 ([3+2] cycloaddition): formed C1–O4, N2–O3; barrier 17.9 ± 1.2 kcal/mol

C[C:1](C=O)=[C:2]=O.[O+](=[O:3])[O-:4] → C[C:1]1(C=O)[C:2](=O)[O:3]O[O:4]1 ([3+2] cycloaddition): formed C1–O4, C2–O3; barrier 8.1 ± 0.4 kcal/mol

CC(=C=O)[CH:1]=O.[O+](=[O:2])[O-:3] → CC(=C=O)[C:1](=O)[O:2]O[OH:3] (addition): broken C1–H4; formed C1–O2, H4–O3; barrier 15.2 ± 2.0 kcal/mol

CC(=C=O)[CH:1]=[O:2].[O+](=[O:3])[O-:4] → CC(=C=O)[CH:1]1[O:2][O:3]O[O:4]1 ([3+2] cycloaddition): formed C1–O4, O2–O3; barrier 27.3 ± 0.4 kcal/mol